Isomers by computed energy, kcal/mol (gas phase, electronic energies; best shapes found; from a machine-learned potential, ±0.6 kcal/mol)

C[C@@H](Cl)[C@H]1CCC[C@@H]1O < C[C@H]1[C@@H](O)[C@H](C)C[C@H]1Cl < C=C[C@H](O)[C@H](C)[C@@H](C)Cl < C[C@@H]([C@H]1O[C@@H]1C)[C@@H](C)Cl
0, 2, 17, 25